Calculated reaction energies (gas phase, no zero-point energy; relative to separate molecules; from a machine-learned potential, ±0.7 kcal/mol)

Reactant: BrCC1=NC1.N#CC1O[SiH2]1
Product: BrCC1(N=C=C2O[SiH2]2)CN1
Reaction energy: 1.2 kcal/mol

Reactant: BrCC1=NC1.N#CC1O[SiH2]1
Product: BrC[C@]1(/N=C/[C@@H]2O[SiH2]2)C=N1
Reaction energy: -7.5 kcal/mol

Reactant: BrCC1=NC1.N#CC1O[SiH2]1
Product: BrC[C@]1(/N=C/[C@H]2O[SiH2]2)C=N1
Reaction energy: -6.9 kcal/mol

Reactant: BrCC1=NC1.N#CC1O[SiH2]1
Product: Br/C=C1\CN1/N=C/C1O[SiH2]1
Reaction energy: 18.2 kcal/mol